Calculated barriers for different R in [R]C1CC(=O)N1 (electronic energies, gas phase; closed-shell steps only; lowest routes found)

R = 2-oxopropyl: CC(=O)CC1CC(=O)N1 → CC(=O)CC1CN1C=O

barrier, kcal/mol
O=C1CC([SiH3])N1 → O=CN1CC1[SiH3]: 95.3 ± 2.0
CC(=O)CC1CC(=O)N1 → CC(=O)CC1CN1C=O: 100.3 ± 2.1
CP(C)C1CC(=O)N1 → CP(C)C1CN1C=O: 94.5 ± 2.1
O=C1CC(B(O)O)N1 → O=CN1CC1B(O)O: 97.4 ± 2.1
CSC1CC(=O)N1 → CSC1CN1C=O: 97.1 ± 0.5
C[Si](C)(C)C1CC(=O)N1 → C[Si](C)(C)C1CN1C=O: 94.3 ± 2.1